[1,4] shift of a group: 10 computed examples (gas phase, electronic energies; closed-shell steps only; from a machine-learned potential)

(reaction energy; kJ/mol)
COCC(=O)[O-] → COC(=O)C[O-]: +117 ± 1
C=CCCC(=O)[O-] → C=COC(=O)C[CH2-]: +283 ± 1
C=C(C(C)=N)N(C)OC#N → CC(=N)/C(CC#N)=[N+](\C)[O-]: -95 ± 3
O=C([O-])CC1CCC1 → O=C1C[CH-]CCCO1: +200 ± 1
O=C([O-])CC1CO1 → O=C1C[CH-]OCO1: +184 ± 1
CSCC(=O)[O-] → COC(=O)C[S-]: +62 ± 2
CS(=O)(=O)CC(=O)[O-] → COC(=O)CS(=O)[O-]: +51 ± 2
O=C([O-])CC1CC1 → O=C1C[CH-]CCO1: +181 ± 1
CC(S)N1BC1 → [CH2-]N1B[SH+]C1C: +169 ± 2
CS(=O)CC(=O)[O-] → COC(=O)CS[O-]: +104 ± 2